Calculated reactions, lowest barriers found (gas phase, no zero-point energy; relative to separate molecules; closed-shell steps only; from a machine-learned potential)

From O=C(O)[C@@H]1C[C@H]1F

| product | barrier (kcal/mol) | reaction energy (kcal/mol) | kind |
|---|---|---|---|
| OC(O)=C/C=C/F | 70 ± 1 | +16 ± 1 |  |
| O=C1OC1CCF | 71 ± 1 | +22 ± 1 |  |
| O=C(O)C/C=C/F | 76 ± 2 | -5 ± 1 |  |

From CCC(N)C(Br)=C=S

| product | barrier (kcal/mol) | reaction energy (kcal/mol) | kind |
|---|---|---|---|
| CCC1[NH2+]C([S-])=C1Br | 16 ± 1 | +15 ± 1 | ring closure (ring of 4) |
| C[C@@H]1[C@H](N)[C@]1(Br)C=S | 48 ± 2 | +7 ± 1 |  |
| NC1CCC(S)=C1Br | 57 ± 1 | -23 ± 1 |  |

From C#C/C(Br)=C\O.CC1(N)CC1

| product | barrier (kcal/mol) | reaction energy (kcal/mol) | kind |
|---|---|---|---|
| [CH-]=C([NH2+]C1(C)CC1)/C(Br)=C\O | 30 ± 1 | +24 ± 1 | addition |
| CC1(N)CC=C(/C(Br)=C\O)C1 | 69 ± 2 | -63 ± 1 |  |